Lowest calculated barriers found (electronic energies, gas phase; products apart; from a machine-learned potential, ±0.6 kcal/mol)

# C=NC(S)(Cl)NCC

| product | reaction energy (kcal/mol) | barrier (kcal/mol) |
|---|---|---|
| C=NC(=S)NCC.Cl | -8.0 | 5.9 |
| C=N/C(S)=N\CC.Cl | 8.5 | 10.8 |
| C=NC([S-])(Cl)[NH2+]CC | 12.2 | 28.4 |